Computed reactions and their energies (electronic energies, gas phase; products apart; closed-shell steps only; from a machine-learned potential, ±0.5 kcal/mol)

From C/C=C/P(=O)(OC)OC

| product | reaction energy (kcal/mol) |
|---|---|
| CC=C=P(O)(OC)OC | 53.6 |
| C=CC=P(O)(OC)OC | 39.7 |
| COP1(O)=CC(C)CO1 | 27.6 |

* * *

From FC1CCCC2=C1C2

| product | reaction energy (kcal/mol) |
|---|---|
| C1=C2CC2=CCC1.F | 16.1 |
| C1=CC2=C(CC1)C2.F | 12.4 |
| C1=C2C=C2CCC1.F | 19.6 |

* * *

From CC1=CC1C=S

| product | reaction energy (kcal/mol) |
|---|---|
| C=C=C/C=C/S | -14.6 |
| C[C@]12[C@@H]3[C@H]1S[C@@H]32 | 16.3 |
| CC1=CC/1=C/S | 5.3 |

* * *

From O=CCCF

| product | reaction energy (kcal/mol) |
|---|---|
| C=CC=O.F | 10.1 |
| C=C.O=CF | 11.6 |
| C=C.F.[C-]#[O+] | 13.8 |
| O/C=C/CF | 7.5 |
| O/C=C\CF | 7.0 |
| O[C@@H]1C[C@H]1F | 20.7 |
| C=CF.C=O | 30.9 |
| O=C=CCF.[H][H] | 34.7 |
| CC(F)C=O | -1.3 |
| C=COCF | 12.2 |
| C=C=O.CF | 23.0 |

* * *

From C=C(O)/N=C\C(C)N

| product | reaction energy (kcal/mol) |
|---|---|
| C/C(N)=C/N=C(\C)O | -21.8 |
| C[C@@H]1C=N[C@@](C)(O)N1 | -20.7 |

* * *

From CC(=S)OC(C)(F)Cl

| product | reaction energy (kcal/mol) |
|---|---|
| C=C(F)Cl.CC(=O)S | 17.2 |
| C=C(F)OC(C)=S.Cl | 21.4 |
| CC(=O)SC(C)(F)Cl | -6.9 |
| C=C(S)OC(C)(F)Cl | 11.3 |
| C=C(Cl)OC(C)=S.F | 19.6 |
| C=C(F)Cl.CC(O)=S | 19.1 |

* * *

From NCCC(=O)Cl

| product | reaction energy (kcal/mol) |
|---|---|
| Cl.O=C1CCN1 | 13.9 |
| Cl.NCC=C=O | 30.1 |
| NC/C=C(\O)Cl | 15.3 |
| C=C(O)Cl.C=N | 43.0 |
| OC1(Cl)CCN1 | 19.8 |
| NC/C=C(/O)Cl | 20.9 |
| NCCCl.[C-]#[O+] | 11.9 |

* * *

From N#CCC(=O)C(F)(F)F

| product | reaction energy (kcal/mol) |
|---|---|
| N#C/C=C(/O)C(F)(F)F | 4.7 |
| C=C=NC(=O)C(F)(F)F | 22.9 |
| N#C/C=C(\O)C(F)(F)F | 0.3 |
| O=C(C1C=N1)C(F)(F)F | 38.5 |
| N=C=CC(=O)C(F)(F)F | 16.1 |
| C=C(OC#N)C(F)(F)F | 25.3 |
| FC(F)F.N#CC=C=O | 18.2 |